Cycloaddition, calculated (electronic energies, gas phase; relative to separate molecules; ±2 kJ/mol)

barrier, reaction energy in kJ/mol
O=[O+][O-].c1ccc(C2CO2)cc1 → C1=C[C@@H]2OOO[C@]2([C@H]2CO2)C=C1: 52, -94
O=[O+][O-].c1ccc(OC2CO2)cc1 → C1=C[C@@H]2OOO[C@]2(O[C@H]2CO2)C=C1: 52, -114
O=[O+][O-].c1ccc(C2CO2)cc1 → C1=C[C@@H]2OOO[C@@H]2C=C1[C@@H]1CO1: 55, -90
O=[O+][O-].c1cc(C2CO2)ccn1 → C1=C[C@@]2([C@H]3CO3)OOO[C@H]2C=N1: 58, -86
C#[N+][O-].c1ccc(CC2CO2)cc1 → C1=C[C@@H]2C=NO[C@@H]2C(C[C@@H]2CO2)=C1: 86, -50